Lowest calculated barriers found (gas phase, electronic energies; products apart; from a machine-learned potential, ±3 kJ/mol)

reaction, barrier, reaction energy (kJ/mol)
C=C(C)OC(C)N(C)C(=N)F >> C=CN(C)C(=N)F.CC(C)=O  198  27
C=C(C)OC(C)N(C)C(=N)F >> CC(=O)CC(C)N(C)C(=N)F  247  -60
C=C(C)OC(C)N(C)C(=N)F >> C/N=C(/N)F.C=COC(=C)C  254  105